Easiest reactions found, calculated (gas phase, no zero-point energy; products apart; closed-shell steps only; from a machine-learned potential)

Reactant: O=C1CO[B-](O)(O)C1
Product: C=C([O-])COB(O)O
Barrier: 37 ± 2 kJ/mol
Reaction energy: -39 ± 2 kJ/mol

---

Reactant: CP(N)C1(C)CCCC(=N)C1
Product: CCCC1(C)CC(=N)NP1C
Barrier: 366 ± 3 kJ/mol
Reaction energy: -13 ± 3 kJ/mol

Reactant: CP(N)C1(C)CCCC(=N)C1
Product: CCCC(C)(CC#N)P(C)N
Barrier: 424 ± 3 kJ/mol
Reaction energy: 11 ± 3 kJ/mol

Reactant: CP(N)C1(C)CCCC(=N)C1
Product: CP(N)C(C)(C)CCCC#N
Barrier: 427 ± 3 kJ/mol
Reaction energy: 17 ± 3 kJ/mol

---

Reactant: NC[C@H]1CC=N[C@H]1CO
Product: NC[C@H]1C[C@@H]2N[C@H]1CO2
Barrier: 227 ± 3 kJ/mol
Reaction energy: 4 ± 3 kJ/mol

Reactant: NC[C@H]1CC=N[C@H]1CO
Product: OC[C@@H]1N[C@H]2C[C@@H]1CN2
Barrier: 227 ± 3 kJ/mol
Reaction energy: 7 ± 3 kJ/mol

Reactant: NC[C@H]1CC=N[C@H]1CO
Product: C=O.NCC1C=NCC1
Barrier: 234 ± 3 kJ/mol
Reaction energy: 95 ± 3 kJ/mol

Reactant: NC[C@H]1CC=N[C@H]1CO
Product: C=C1N=CCC1CN.O
Barrier: 296 ± 3 kJ/mol
Reaction energy: 36 ± 3 kJ/mol

Reactant: NC[C@H]1CC=N[C@H]1CO
Product: CO.NCC1C=CN=C1
Barrier: 309 ± 3 kJ/mol
Reaction energy: 110 ± 3 kJ/mol

Reactant: NC[C@H]1CC=N[C@H]1CO
Product: NC[C@H]1C[C]N[C@H]1CO
Barrier: 334 ± 3 kJ/mol
Reaction energy: 141 ± 3 kJ/mol

---

Reactant: CC1OO/C1=N\N
Product: CC([O-])C(=O)N=[NH2+]
Barrier: 67 ± 9 kJ/mol
Reaction energy: -67 ± 9 kJ/mol